Substitution at carbon, calculated (gas phase, no zero-point energy; relative to separate molecules; products apart, ions in contact; closed-shell steps only; from a machine-learned potential, ±0.6 kcal/mol)

(barrier, reaction energy; kcal/mol)
C=[N+]=[N-].ClC1CO1>>N#N.[CH2-][Cl+]C1CO1  31.1  20.2
CN(C)C.O=[N+]([O-])C1CO1>>C[N+](C)(C)C1CO1.O=N[O-]  42.6  11.7
C=[N+](C)[O-].CC(=O)CC1CO1>>C=N[O-].CC(=O)CC1C[O+]1C  81.7  53.2
ClCC1CO1.NN>>N[NH2+]CC1CO1.[Cl-]  52.8  -11.0